Isomers by computed energy, kcal/mol (gas phase, electronic energies; best shapes found)

isomer,energy
C[C@@H]1[C@H](Cl)C[C@H](CN)N1C,0.0
C[C@@H]1NC[C@@H](CCCl)N1C,5.6 ± 0.7
C=CN(C)C(CN)CCCl,15.2 ± 0.7
C[NH+]1[CH-]CNCC1CCCl,65.5 ± 0.7

---

isomer,energy
CC(=O)CC(O)Cl,0.0
C/C(O)=C/C(O)Cl,11.2 ± 0.5
C=C(O)CC(O)Cl,12.3 ± 0.5
C/C(O)=C\C(O)Cl,13.8 ± 0.5
C[C@@]1(O)C[C@@H](Cl)O1,15.4 ± 0.5

---

isomer,energy
CCC(=O)CC(O)SC,0.0
C/C=C(\O)CC(O)SC,11.1 ± 0.6
CC/C(O)=C\C(O)SC,13.0 ± 0.6
CC[C@@]1(O)C[C@@H](SC)O1,13.0 ± 0.6

---

isomer,energy
CC1CC/C(=C\Cl)O1,0.0
CC1CC/C(=C/Cl)O1,0.1 ± 0.6
CC1CC=C(CCl)O1,0.2 ± 0.6
CC(O)CC=C=CCl,27.9 ± 0.6

---

isomer,energy
C=C/C(=N/N)C(=C)F,0.0
C=C[C-]([NH+]=N)C(=C)F,15.0 ± 0.6
C=C=C(NN)C(=C)F,22.3 ± 0.6
C#C/C(NN)=C(/C)F,22.6 ± 0.6

---

isomer,energy
C=C(/C=C/S)NC=O,0.0
C=C1NCO/C1=C/S,15.8 ± 0.6
C=C1NCOC1C=S,19.7 ± 0.6
C=NC(=C)C(O)C=S,25.2 ± 0.6
S=C[C@@]12C[C@@H]1NCO2,27.6 ± 0.6
C=C=NCO/C=C\S,39.9 ± 0.6
C=C1NC[O+]=C1C[S-],52.3 ± 2.1
C#CNCO/C=C/S,54.4 ± 0.6